Isomers by computed energy, kJ/mol (electronic energies, gas phase; best shapes found; from a machine-learned potential, ±2 kJ/mol)

OC1=CNCNC1=S < OC1=C(S)N=CNC1 < OC1=C(S)NCN=C1 < OC1=CNCN=C1S < OC1[CH-][NH+]=CN=C1S
0, 31, 60, 63, 121